Computed reactant, transition state and product (gas phase, no zero-point energy; from a machine-learned potential, ±2 kJ/mol)

SPCCCBr → Br.C=CCPS (loss of hydrogen bromide)

Reactant (Å):
S -3.09 1.26 1.20
P -1.31 1.64 0.13
C -0.41 0.04 0.34
C 0.76 -0.05 -0.63
C 1.59 -1.31 -0.45
Br 2.53 -1.32 1.26
H -2.91 2.26 2.07
H -1.85 1.34 -1.15
H -1.08 -0.81 0.21
H -0.05 0.02 1.37
H 0.39 -0.06 -1.66
H 1.41 0.82 -0.53
H 2.36 -1.40 -1.20
H 0.97 -2.21 -0.44

Transition state (Å), 251 kJ/mol above it:
S -3.19 1.40 0.92
P -1.28 1.62 0.05
C -0.64 -0.11 0.21
C 0.59 -0.30 -0.65
C 1.41 -1.41 -0.50
Br 3.19 -0.24 1.14
H -2.97 2.29 1.89
H -1.73 1.47 -1.28
H -1.41 -0.83 -0.04
H -0.37 -0.27 1.26
H 0.66 0.24 -1.59
H 1.59 0.09 0.01
H 2.20 -1.62 -1.20
H 1.27 -2.11 0.31

Product (Å), at 70 kJ/mol:
S -2.59 1.70 1.13
P -0.74 1.21 0.24
C -0.90 -0.61 -0.08
C 0.11 -0.99 -1.12
C 1.31 -1.48 -0.84
Br 2.83 1.33 1.85
H -2.06 2.08 2.29
H -1.07 1.64 -1.06
H -1.92 -0.85 -0.40
H -0.71 -1.12 0.86
H -0.16 -0.78 -2.15
H 1.55 1.47 1.24
H 2.02 -1.70 -1.62
H 1.62 -1.68 0.18

Bond lengths, start to saddle to product (Å; atoms in order): C4–H12 1.09, 1.27, 3.69; C5–Br6 1.95, 2.69, 4.18; Br6–H12 3.00, 1.99, 1.43